Computed reactions and their energies (gas phase, no zero-point energy; products apart; closed-shell steps only)

C=CC[C@H]1C[O:1][C@@H:2]1N[NH2:3]>>C=CCC(C[OH:1])/[CH:2]=[NH+]\[NH-:3]
broken O1–C2, N3–H4; formed O1–H4
ΔE +29 ± 3 kJ/mol

C=CC[C@H:1]1[CH2:2][O:3][C@@H:4]1NN>>C=CC/[CH:1]=[CH:4]/NN.[CH2:2]=[O:3]
broken C1–C2, O3–C4
ΔE +65 ± 3 kJ/mol

C=CC[C@H]1C[O:1][C@@H:2]1[NH:3]N>>C=CCC(C[OH:1])/[CH:2]=[N:3]\N
broken O1–C2, N3–H4; formed O1–H4
ΔE -56 ± 3 kJ/mol

C[CH:1]1C(CS)=N[CH2:2]1>>C/[CH:1]=C(\CS)N=[CH2:2]
broken C1–C2
ΔE -3 ± 2 kJ/mol

C[CH:1]1C(CS)=N[CH2:2]1>>C/[CH:1]=C(/CS)N=[CH2:2]
broken C1–C2
ΔE 0 ± 2 kJ/mol

C[CH:1]1CN=[C:2]1C[SH:3]>>C[CH2:1]C/N=[C:2]1/C[S:3]1
broken C1–C2, S3–H4; formed C1–H4, C2–S3
ΔE 0 ± 2 kJ/mol

C[CH:1]1[CH2:2][N:3]=[C:4]1CS>>C[CH:1]=[CH2:2].SC[C:4]#[N:3]
broken C1–C4, C2–N3
ΔE +11 ± 2 kJ/mol

CC1C[N:1]=C1[CH2:2]S>>CC1C[NH:1]/C1=[CH:2]/S
broken C2–H3; formed N1–H3
ΔE +11 ± 2 kJ/mol

F[C@H]1C[C@@H:2]([OH:1])[S:3]S1>>FC(C[CH:2]=[O:1])S[SH:3]
broken O1–H4, C2–S3; formed S3–H4
ΔE +40 ± 2 kJ/mol

F[C@@H]1SS[C@H:2]([OH:1])[CH2:3]1>>FC(SS[CH:2]=[O:1])[CH3:3]
broken O1–H4, C2–C3; formed C3–H4
ΔE +2 ± 2 kJ/mol

N#[C:1][N:2]=C=[O:3]>>N#[C:1][O:3]C#[N:2]
broken C1–N2; formed C1–O3
ΔE +183 ± 2 kJ/mol

C[C@H](C=O)[C@@]1(C)C[C@@H:1]([OH:2])[S:3]1>>C[C@H](C=O)[C@@](C)(C[CH:1]=[O:2])[SH:3]
broken C1–S3, O2–H4; formed S3–H4
ΔE -7 ± 3 kJ/mol

C[C@H](C=O)[C@]1(C)S[C@H:2]([OH:3])[CH2:1]1>>CC(C=O)C(C)(S[CH:2]=[O:3])[CH3:1]
broken C1–C2, O3–H4; formed C1–H4
ΔE -33 ± 3 kJ/mol

CO[C:1](C)([CH3:2])[O:3]C#[C:4]CO>>CO[C:1](C)=[CH2:2].OC[CH:4]=C=[O:3]
broken C1–O3, C2–H5; formed C4–H5
ΔE -46 ± 2 kJ/mol

C[C:3](C)([O:2][CH3:1])[O:4]C#[C:5]CO>>C[C:3](C)=[O:2].OC[C:5](=C=[O:4])[CH3:1]
broken C1–O2, C3–O4; formed C1–C5
ΔE -135 ± 2 kJ/mol

C[O:1][C:2](C)(C)[O:3][C:4]#CCO>>C[C:2](C)=[O:3].C[O:1][C:4]#CCO
broken O1–C2, O3–C4; formed O1–C4
ΔE +42 ± 2 kJ/mol

COC(C)(C)O[C:1]#[C:2]C[OH:3]>>COC(C)(C)O/[CH:1]=[C:2]1\C[O:3]1
broken O3–H4; formed C1–H4, C2–O3
ΔE +26 ± 2 kJ/mol

C=C(C(=[CH2:1])[NH:2]O)C1C=CCC1>>C=C(/C([CH3:1])=[N:2]\O)C1C=CCC1
broken N2–H3; formed C1–H3
ΔE -48 ± 3 kJ/mol

C=C(C(=[CH2:1])[NH:2]O)C1C=CCC1>>C=C(/C([CH3:1])=[N:2]/O)C1C=CCC1
broken N2–H3; formed C1–H3
ΔE -65 ± 3 kJ/mol

CC(=N\CO)/C(=N/[CH3:1])[CH2:2][OH:3]>>C/C(=N\CO)C(N=[CH2:1])=[CH2:2].[OH2:3]
broken C1–H4, C2–O3; formed O3–H4
ΔE +66 ± 3 kJ/mol

CC(=N\[CH2:2]O)/C(CO)=[N:1]/C>>CC(/N=[CH:2]/O)=C(/CO)[NH:1]C
broken C2–H3; formed N1–H3
ΔE -23 ± 3 kJ/mol

CC(C1=C([PH2:2])CCC1=O)=[CH2:1]>>CC(=C1C(=O)CCC1=[PH:2])[CH3:1]
broken P2–H3; formed C1–H3
ΔE +6 ± 3 kJ/mol

C=C(C)C1=C(P)C[CH2:1]C1=[O:2]>>C=C(C)C1=C(P)C[CH:1]=C1[OH:2]
broken C1–H3; formed O2–H3
ΔE +59 ± 3 kJ/mol

C=C(C)C1=C([PH2:1])CCC1=[O:2]>>C=C(C)C1=C([OH:2])CCC1=[PH:1]
broken P1–H3; formed O2–H3
ΔE +29 ± 3 kJ/mol

C[C@H](N)O[C@@:1](C)([OH:2])[O:3]Cl>>CC(N)O[C:1](C)=[O:2].Cl[OH:3]
broken C1–O3, O2–H4; formed O3–H4
ΔE +3 ± 3 kJ/mol

C[C@H](N)[O:1][C@:2](C)(OCl)[OH:3]>>CC(N)[OH:1].C[C:2](OCl)=[O:3]
broken O1–C2, O3–H4; formed O1–H4
ΔE +24 ± 3 kJ/mol

CO[CH2:3][BH:2][CH2:1]C>>CO[CH:3]=[BH:2].C[CH3:1]
broken C1–B2, C3–H4; formed C1–H4
ΔE +218 ± 2 kJ/mol

CC[BH:1][CH2:2][O:3][CH3:4]>>CC[B:1]([O:3][CH3:2])[CH3:4]
broken B1–C2, B1–H5, O3–C4; formed B1–O3, B1–C4, C2–H5
ΔE -228 ± 2 kJ/mol

COC[BH:3][CH2:2][CH3:1]>>COC[B:3]([CH3:1])[CH3:2]
broken C1–C2, B3–H4; formed C1–B3, C2–H4
ΔE -60 ± 2 kJ/mol

C=NO[C@H:1]([OH:2])[C@H:3](P)C=[NH:4]>>C=NO[CH:1]=[O:2].P/[CH:3]=C\[NH2:4]
broken C1–C3, O2–H5; formed N4–H5
ΔE +29 ± 3 kJ/mol

C=[N:1][O:2][C@@H:3]([C@H](P)[CH:5]=[NH:6])[OH:4]>>C=[N+:1]([O-:2])[C@H:5]([C@@H](P)[CH:3]=[O:4])[NH2:6]
broken O2–C3, O4–H7; formed N1–C5, N6–H7
ΔE +14 ± 3 kJ/mol

N=C[C@@H:4](P)[C@@H:3](O)[O:2]N=[CH2:1]>>N([CH3:1])=[O:2].N=C/[C:4](P)=[CH:3]\O
broken O2–C3, C4–H5; formed C1–H5
ΔE +89 ± 3 kJ/mol

N=C[C@@H](P)[C@H:3]([O:2]N=[CH2:1])[OH:4]>>N([CH3:1])=[O:2].N=CC(P)[CH:3]=[O:4]
broken O2–C3, O4–H5; formed C1–H5
ΔE +117 ± 3 kJ/mol

C=NO[C@H:1]([OH:2])[C@H:3](P)C=N>>C=NO/[CH:1]=[C:3](\P)C=N.[OH2:2]
broken C1–O2, C3–H4; formed O2–H4
ΔE +58 ± 3 kJ/mol